Isomers by computed energy, kcal/mol (electronic energies, gas phase; best shapes found)

CC(=O)c1ccc(N)s1  0.0
Nc1ccc(CC=O)s1  12.2 ± 0.6
NC1=CC/C(=C\C=O)S1  21.8 ± 0.6
Nc1ccc(C2CO2)s1  34.6 ± 0.6
N=C1C=C[C@H]([C@@H]2CO2)S1  39.4 ± 0.6

---

CCC1(O)C=CCC1  0.0
CC/C=C\C(=O)CC  2.9 ± 0.3
C=CCCC(=O)CC  4.3 ± 0.3

---

NC(=O)[C@H](N)[C@@H]1CC(F)(F)O1  0.0
N=C(O)[C@H](N)[C@@H]1CC(F)(F)O1  13.9 ± 0.8
N[C@@]1(O)N[C@@H]1[C@@H]1CC(F)(F)O1  36.0 ± 0.8
N/C(=C(/[NH3+])[O-])C1CC(F)(F)O1  43.0 ± 0.8

---

CCC(=S)C(F)NC  0.0
CCC(=S)CNCF  3.0 ± 0.6
CC[C@]1(S)CN[C@@H]1F  3.7 ± 0.6
CC[C@]1(CS)N[C@@H]1F  9.1 ± 0.6

---

c1csc(-c2cccs2)c1  0.0
C=C=CC(=S)c1cccs1  44.9 ± 0.7
C#CCC(=S)c1cccs1  49.6 ± 0.7
S=CCC#Cc1cccs1  51.9 ± 0.7
C1=CC2(SC1)C1=C2SC=C1  75.2 ± 0.7

---

C=C(C)/C(N)=N/C/N=C/C=S  0.0
C=C(C)/C(N)=N/CN=C=CS  10.3 ± 0.8
CC1CN(CN=C=CS)C1=N  16.6 ± 0.8

---

CN(O)C(C)(S)CCON  0.0
C[NH+](O)C(C)([S-])CCON  10.2 ± 0.7
C[NH+]([O-])C(C)(S)CCON  15.9 ± 0.7

---

O=C[C@H]1[C@@H]2CS[C@@]1(S)C2  0.0
O/C=C1\C(=S)CC1CS  2.1 ± 0.6
C=C(S)/C(C=O)=C/CS  5.3 ± 0.6
O=CC1=C(S)CC1CS  5.5 ± 0.6
O=C[C@]12SC[C@H]1C[C@@H]2S  8.0 ± 0.6
O/C=C1/[C@H]2CS[C@]1(S)C2  9.6 ± 0.6
O/C=C1\C(S)=CC1CS  19.6 ± 0.6

---

FC(F)c1ccc(C2CCC2)s1  0.0
FC(F)C=C=CC(=S)C1CCC1  42.8 ± 0.8
FC(F)C(=S)C=C=CC1CCC1  46.8 ± 0.8
FC(F)/C(S)=C/C=C=C1CCC1  46.8 ± 0.8

---

O=C/C=N/[SiH]=O  0.0
O=CC1=N[SiH]1O  2.5 ± 0.4
N=C(C=O)[Si-]=[OH+]  7.1 ± 0.4